Loss of hydrogen sulfide, calculated (electronic energies, gas phase; products apart; closed-shell steps only; ±2 kJ/mol)

reaction energy in kJ/mol
CN1SNCOC1(C)S>>C=NSN(C)C(C)=O.S  16
COC1(S)C=CCC1>>COC1=CCC=C1.S  60
C/C(=C\S)N(C)CC(O)S>>C/C(=C\S)N(C)CC=O.S  57
CC=C=C(S)C(C)N>>C=CC#CC(C)N.S  92
CC(O)(CCl)CCS>>C=CC(C)(O)CCl.S  85
C[C@H]1[C@H](S)[C@]1(C)F>>CC1=CC1(C)F.S  141